Calculated reactions (gas phase, no zero-point energy; relative to separate molecules; closed-shell steps only; machine-learned potential)

**CC([O-])CO**
1. CC(O)C[O-]; Ea = 0.13 ± 0.01 eV
2. [CH2-]C(O)CO; Ea = 1.79 ± 0.01 eV
3. CC(O)[CH-]O; Ea = 2.21 ± 0.01 eV
4. C[C-](O)CO; Ea = 2.60 ± 0.01 eV
**CCN(N)C/C(N)=N\N**
1. CCN(N)CC(=N)NN; Ea = 2.23 ± 0.03 eV
2. CCN(N)/C=C(/N)[N-][NH3+]; Ea = 2.52 ± 0.03 eV
**CC(C)ONC(N)N**
1. CC(C)O[N-]C(N)[NH3+]; Ea = 2.47 ± 0.02 eV
2. CC(C)ONC=N.N; Ea = 2.48 ± 0.02 eV
**[BH3-][SH+]CCOC**
1. BSCCOC.[H][H]; Ea = 1.03 ± 0.02 eV
2. CO.[BH3-][SH+]C=C; Ea = 2.91 ± 0.02 eV
**CNBSC1C=C(C)N1**
1. CNBS/C=C/C(C)=N; Ea = 1.25 ± 0.03 eV
2. BNC.CC1=CC(=S)N1; Ea = 2.75 ± 0.03 eV
3. C=C1C=CN1.CNBS; Ea = 2.79 ± 0.04 eV
4. [CH2-]C1=CC(SBNC)[NH2+]1; Ea = 3.56 ± 0.03 eV
**CC12OCN(CB1S)O2**
1. C=NCOC1(C)OB1S; Ea = 1.40 ± 0.03 eV
2. CC1(O)OCN=CB1S; Ea = 2.73 ± 0.03 eV
**C=CC/C([SiH3])=C1/OC1F**
1. O=C1[C@@H](F)C[C@H]2C[C@@]12[SiH3]; Ea = 1.41 ± 0.03 eV
2. O=C=C([SiH3])C[C@@H]1C[C@H]1F; Ea = 1.43 ± 0.03 eV
3. FC1O/C1=C1/CCC[SiH2]1; Ea = 2.55 ± 0.09 eV
**CC#CC(=S)OCC**
1. C=C.CC#CC(=O)S; Ea = 2.07 ± 0.02 eV
2. CC#CC(=O)SCC; Ea = 2.12 ± 0.02 eV
3. CC=C=C=S.CC=O; Ea = 2.60 ± 0.02 eV
4. CC#CC=S.CC=O; Ea = 3.32 ± 0.03 eV
5. C=C=C=C=S.CCO; Ea = 3.44 ± 0.02 eV
6. CC=C=C1OCCS1; Ea = 3.55 ± 0.09 eV
**C/N=C/C(C)=C(/C)SC**
1. CC(=S)/C(C)=C\N(C)C; Ea = 2.82 ± 0.03 eV
2. C.CN=C=C(C)C(C)=S; Ea = 3.24 ± 0.09 eV
3. C/N=C/C(C)(C)C(C)=S; Ea = 3.27 ± 0.09 eV
**C/C(=[NH+]\C(C)(C)C)C(F)F**
1. C=C([CH+]F)NC(C)(C)C.F; Ea = 3.02 ± 0.03 eV
2. C.C=C([NH+]=C(C)C)C(F)F; Ea = 3.22 ± 0.03 eV
3. C.CC(C)=[N+]=C(C)C(F)F; Ea = 3.47 ± 0.03 eV
**COCC(F)=S.O=C1[SiH2]C1F**
1. CO/C=C(\F)S[SiH2]/C(O)=C/F; Ea = -0.16 ± 0.03 eV
2. CO/C=C(\F)S[C@@]1(O)[SiH2][C@@H]1F; Ea = 0.92 ± 0.03 eV
**S=CC(S)SS**
1. SS[C@@H]1S[C@@H]1S; Ea = 1.53 ± 0.02 eV
2. SS[C@@H]1S[C@H]1S; Ea = 1.58 ± 0.02 eV
3. S=CC=S.SS; Ea = 1.91 ± 0.02 eV
4. S=CCSSS; Ea = 2.04 ± 0.09 eV
5. S/C=C(/S)SS; Ea = 2.67 ± 0.02 eV